Calculated barriers (gas phase, electronic energies)

reactant: CS[C@]1([C@H](C)BO)C=C1O
product: CC(BO)C1=CC1=O.CS
barrier: 77 ± 3 kJ/mol

reactant: CS[C@]1([C@H](C)BO)C=C1O
product: CS[C@@]12[C@@H](O)[C@@H]1B(O)[C@H]2C
barrier: 142 ± 3 kJ/mol

reactant: CS[C@]1([C@H](C)BO)C=C1O
product: C=S.CC(BO)C1=C(O)C1
barrier: 152 ± 3 kJ/mol

reactant: CS[C@]1([C@H](C)BO)C=C1O
product: C=S.C[C@H](BO)C1=C[C@H]1O
barrier: 196 ± 3 kJ/mol

reactant: CS[C@]1([C@H](C)BO)C=C1O
product: CS[C@@H](C=C=O)[C@H](C)BO
barrier: 254 ± 3 kJ/mol


reactant: C=C(NC)C(O)Br
product: Br.C=C(C=O)NC
barrier: 105 ± 2 kJ/mol

reactant: C=C(NC)C(O)Br
product: CNC(C)(Br)C=O
barrier: 156 ± 2 kJ/mol

reactant: C=C(NC)C(O)Br
product: CN/C(=C\O)CBr
barrier: 160 ± 9 kJ/mol

reactant: C=C(NC)C(O)Br
product: C/N=C(/C)C(O)Br
barrier: 284 ± 2 kJ/mol

reactant: C=C(NC)C(O)Br
product: C=C([NH2+]C)[C-](O)Br
barrier: 316 ± 2 kJ/mol

reactant: C=C(NC)C(O)Br
product: C=C(NC)C(=O)Br.[H][H]
barrier: 386 ± 2 kJ/mol


reactant: C=C(C)C(=C)[O-]
product: CC1=C([O-])CC1
barrier: 179 ± 1 kJ/mol

reactant: C=C(C)C(=C)[O-]
product: [CH-]=C(C)C(C)=O
barrier: 186 ± 1 kJ/mol

reactant: C=C(C)C(=C)[O-]
product: C=C([CH2-])C(C)=O
barrier: 187 ± 1 kJ/mol

reactant: C=C(C)C(=C)[O-]
product: [CH2-]C1(C)CC1=O
barrier: 235 ± 1 kJ/mol

reactant: C=C(C)C(=C)[O-]
product: [CH-]=C(O)C(=C)C
barrier: 242 ± 1 kJ/mol

reactant: C=C(C)C(=C)[O-]
product: C=C(C)C[C-]=O
barrier: 272 ± 1 kJ/mol

reactant: C=C(C)C(=C)[O-]
product: C=C=C([O-])CC
barrier: 408 ± 1 kJ/mol


reactant: C=C1C(=O)CC1N(C)CS
product: C=C1C(=O)CC1[NH+](C)C[S-]
barrier: 129 ± 3 kJ/mol

reactant: C=C1C(=O)CC1N(C)CS
product: CC1=C([O-])CC1/[N+](C)=C\S
barrier: 174 ± 3 kJ/mol

reactant: C=C1C(=O)CC1N(C)CS
product: C=NCS.CC1=CCC1=O
barrier: 196 ± 3 kJ/mol

reactant: C=C1C(=O)CC1N(C)CS
product: CN1CSC[C@H]2C(=O)C[C@@H]21
barrier: 290 ± 3 kJ/mol

reactant: C=C1C(=O)CC1N(C)CS
product: C=C1C(O)=CC1N(C)CS
barrier: 352 ± 3 kJ/mol